Isomers, calculated energies in kcal/mol (electronic energies, gas phase; best shapes found; ±0.7 kcal/mol)

isomer,energy
C[C@@H]1C[C@@H]2N=C(C=S)O[C@H]12,0.0
CC1CC=NC(=C=S)OC1,16.3
C[C@@H]1C=C[C@@H]1OC(=N)C=S,19.5
C[C@@H]1C[C@@H]2NC(=C=S)O[C@H]12,25.3
C[C@@H]1C[C@@H]2N=C([C]S)O[C@H]12,45.1

---

isomer,energy
O[C@@H]1S[C@@H](Br)N[C@]1(Cl)CS,0.0
O=C[C@@](Cl)(CS)N[C@@H](S)Br,16.4
O[C@H]1SC[C@@]1(Cl)N[C@@H](S)Br,20.7
O=C[C@@](Cl)(CS)[NH2+][C@@H]([S-])Br,40.4